Calculated reactions (electronic energies, gas phase; relative to separate molecules; ±0.03 eV)

reactant: C[C:2]#CSN.C[CH:1](N)O
product: C[C@:1](N)(O)[C@H:2](C)[C]SN
bonds: broken C1-H3; formed C1-C2, H3-C2
barrier: 2.17 eV
reaction energy: -0.18 eV

reactant: CC(N)[OH:1].C[C:2]#[C:3]SN
product: CC(N)[O:1]/[C:3](SN)=[CH:2]/C
bonds: broken O1-H4; formed O1-C3, H4-C2
barrier: 2.52 eV
reaction energy: -1.16 eV